Lowest calculated barriers found (electronic energies, gas phase; relative to separate molecules; closed-shell steps only; ±0.6 kcal/mol)

Reactions of CP(C)/C=C\O.NO

| product | barrier (kcal/mol) | reaction energy (kcal/mol) |
|---|---|---|
| CP(C)CC(O)ON | 51 | -18 |